Calculated reactions (gas phase, no zero-point energy; relative to separate molecules)

reactant: CC1[BH:1][N:2]1C(S)=[O:3]
product: CC1[BH:1][O:3]C(S)=[N:2]1
bonds: broken B1-N2; formed B1-O3
barrier: 72 ± 2 kJ/mol

reactant: C[CH:1]1B[N:2]1C(S)=[O:3]
product: C[CH:1]1B[N:2]=C(S)[O:3]1
bonds: broken C1-N2; formed C1-O3
barrier: 120 ± 2 kJ/mol

reactant: CC1BN1C(=[O:1])[SH:2]
product: CC1BN1C([OH:1])=[S:2]
bonds: broken S2-H3; formed O1-H3
barrier: 134 ± 2 kJ/mol

reactant: CC1B[N:1]1[C:2](=O)[SH:3]
product: CC1B[NH:1]1.O=[C:2]=[S:3]
bonds: broken N1-C2, S3-H4; formed N1-H4
barrier: 174 ± 2 kJ/mol

reactant: C=C=CC(C)C([PH:1]S)=[C:2](C)C
product: C=C=CC(C)/C(=[P:1]\S)[CH:2](C)C
bonds: broken P1-H3; formed C2-H3
barrier: 221 ± 3 kJ/mol

reactant: C=C=CC(C)[C:1](P[SH:2])=[C:3](C)C
product: C=C=C[C@@H](C)[C@:1]1([CH:3](C)C)P[S:2]1
bonds: broken S2-H4; formed C1-S2, C3-H4
barrier: 232 ± 3 kJ/mol

reactant: C=C=[CH:1]C(C)[C:2](PS)=[C:3](C)C
product: C=C=[C:1]1[C@@H](C)[C@@:2]1(PS)[CH:3](C)C
bonds: broken C1-H4; formed C1-C2, C3-H4
barrier: 319 ± 9 kJ/mol

reactant: CC1=[CH:1][P:2]1[CH2:3][OH:4]
product: CC1=[P:2][CH2:1]1.[CH2:3]=[O:4]
bonds: broken P2-C3, O4-H5; formed C1-H5
barrier: 143 ± 2 kJ/mol

reactant: C[C:1]1=C[P:2]1[CH2:3][OH:4]
product: C[CH:1]1C=[P:2]1.[CH2:3]=[O:4]
bonds: broken P2-C3, O4-H5; formed C1-H5
barrier: 162 ± 2 kJ/mol

reactant: CC1=C[P:1]1[CH2:2][OH:3]
product: CC1=C[PH:1]1.[CH2:2]=[O:3]
bonds: broken P1-C2, O3-H4; formed P1-H4
barrier: 204 ± 2 kJ/mol

reactant: CC(P)[C:4]#[C:3]C.CC1/C(=[CH:2]/Cl)[NH:1]1
product: CC1[C-]2[NH+:1]1[C:3](C)=[C:4](C(C)P)[CH:2]2Cl
bonds: formed N1-C3, C2-C4
barrier: 154 ± 4 kJ/mol